Calculated relative energies of isomers, kcal/mol (electronic energies, gas phase; best shapes found; machine-learned potential, ±0.6 kcal/mol)

CC(=S)CC(C)=C=CF < CC(=S)C(C)(C)C#CF < C[C@@]1(C#CF)C[C@]1(C)S
0.0, 16.2, 26.3

CNC(=O)N[Si](C)(C)C < CNC(=N)O[Si](C)(C)C < C/N=C(/O)N[Si](C)(C)C < CN/C(O)=N\[Si](C)(C)C < C/N=C(\[O-])[NH2+][Si](C)(C)C
0.0, 6.1, 15.5, 17.3, 36.0

CC(C)=NC(N)=O < CC(=N)CC(N)=O < C=C(C)NC(N)=O < C=C(C)/N=C(\N)O < C=C(C)NC(=N)O < CC(C)=[NH+]C(=N)[O-]
0.0, 1.2, 1.8, 14.2, 16.2, 27.2

CCC(=O)[C@H](C)[C@H](S)NO < CC/C(=C/C(S)NO)OC < CC/C(=C/C([S-])[NH2+]O)OC
0.0, 25.9, 38.0